Calculated reactions (gas phase, electronic energies; closed-shell steps only; from a machine-learned potential)

reaction, barrier (kcal/mol)
C=C=CC/C=C1/CCN1C>>C=C=CCC1CC/C1=N/C,56.2 ± 2.1
C=C=CC/C=C1/CCN1C>>C#CC.C=C=C1CCN1C,67.2 ± 0.7
C=CC#CC1=COO1>>C1=C=C2OOC2CC=1,58.6 ± 0.3
N#CC1(Cl)C[BH-]1[OH+]/C=C\CBr>>N=C=C(Cl)CBO/C=C\CBr,12.9 ± 0.8
N#CC1(Cl)C[BH-]1[OH+]/C=C\CBr>>N#CC1(Cl)CB1O/C=C\CBr.[H][H],38.0 ± 0.8
N#CC1(Cl)C[BH-]1[OH+]/C=C\CBr>>N#CC(Cl)(BO)C/C=C\CBr,50.2 ± 0.8